Computed reactant, transition state and product (gas phase, electronic energies; machine-learned potential, ±2 kJ/mol)

CN1CCOC1(O)Br → CNCCOC(=O)Br

16
reactant, positions in Å
C -1.41 -0.84 0.84
N -0.14 -0.28 0.45
C -0.04 1.17 0.45
C 1.25 1.38 -0.33
O 1.46 0.15 -1.04
C 0.39 -0.67 -0.80
O 0.71 -1.99 -0.91
Br -0.96 -0.41 -2.31
H -1.39 -1.91 0.68
H -2.24 -0.40 0.28
H -1.56 -0.65 1.91
H -0.90 1.63 -0.06
H 0.01 1.55 1.47
H 1.18 2.20 -1.05
H 2.11 1.54 0.32
H 1.43 -2.14 -0.28

16
transition state, 152 kJ/mol above the reactant
C -1.63 -0.63 0.62
N -0.22 -0.38 0.34
C 0.24 0.99 0.64
C 1.40 1.16 -0.33
O 0.93 0.50 -1.51
C 0.38 -0.70 -1.07
O 1.18 -1.67 -0.69
Br -0.97 -1.17 -2.42
H -1.86 -1.66 0.37
H -2.26 0.03 0.03
H -1.81 -0.46 1.68
H -0.56 1.69 0.41
H 0.53 1.08 1.68
H 1.60 2.19 -0.59
H 2.31 0.67 0.03
H 0.63 -1.31 0.43

16
product, -2 kJ/mol relative to the reactant
C -1.61 -0.32 1.59
N -0.55 -0.38 0.60
C 0.07 0.92 0.39
C 1.20 0.84 -0.60
O 0.72 0.36 -1.88
C 0.84 -0.94 -2.07
O 1.37 -1.75 -1.38
Br 0.03 -1.38 -3.75
H -1.98 -1.33 1.78
H -2.43 0.27 1.20
H -1.29 0.12 2.55
H -0.70 1.60 0.01
H 0.47 1.36 1.32
H 1.61 1.83 -0.80
H 2.00 0.18 -0.25
H 0.15 -1.05 0.88

Changing bonds at start, saddle and product (Å; atoms numbered as listed): N2-C6 1.41, 1.57, 3.07; O7-H16 0.96, 1.30, 2.66; N2-H16 2.54, 1.26, 1.01